Isomers, calculated energies in kcal/mol (gas phase, electronic energies; best shapes found; machine-learned potential, ±0.7 kcal/mol)

Oc1cccnc1-c1ccccc1  0
O=C1CC=CN=C1c1ccccc1  22
O=C1C=CC=N/C1=C1\C=CC=CC1  38

C=C(C)c1ncccc1CC#N  0
CC(C)=c1nccc/c1=C/C#N  18
C=c1cccn/c1=C(\C)CC#N  22

CC=C=C/C=C/NC(C)C  0
CCC1=CC1/C=N/C(C)C  15
C/C=C1/[C@H]2[C@@H](NC(C)C)[C@@H]12  24
CCC1=CC/1=C/NC(C)C  30

C=NN[C@H](C)C(=O)[C@H](C)CC  0
CC[C@@H](C)C(=O)[C@@H](C)/N=N/C  0
C/C=C(/OCN=N)C(C)CC  21

NN1CCN=C2C(=O)PCC21  0
CC1=C(C(=O)P)N=CCN1N  5
C=C1C(C(=O)P)=NCCN1N  11
C=C1C2C(=O)PN2CCN1N  15
C=C1C(C(O)=P)=NCCN1N  16
C=C1C(C(=O)P)=NC[CH-]N1[NH3+]  86

CCC(=N)C(C)=O  0
C=C(O)C(=N)CC  6
CCC1=NC1(C)O  29

Clc1ccccn1  0
Cl/C=C1/C=CC=N1  28
Clc1ccc[c-][nH+]1  46
ClC1=NC=C=CC1  76

COC(=N)C(Br)CCl  0
COC(=N)CC(Cl)Br  1
CO/C(N)=C\C(Cl)Br  14

CN(C)c1cccnc1P(=O)(O)O  0
CN1CP(O)(O)(O)c2ncccc21  20
C/N=C1\C=CC=NC1=P(O)(O)OC  45

CC(C=N)C(C)(C)Cl  0
C/C(=C\N)C(C)(C)Cl  0
C/C(=C/N)C(C)(C)Cl  2
C[C@H](C=N)[C@H](C)CCl  4
C[C@H]1[C@@H](N)C[C@@]1(C)Cl  7
CC(C)(Cl)[C@H]1C[C@H]1N  13